Calculated reaction energies (gas phase, no zero-point energy; relative to separate molecules; products apart, ions in contact; closed-shell steps only; machine-learned potential)

Reactions of C[C@@H]1O[C@@H]1OBr.O=C1CC2=C1S2
- C/C=[O+]/C=O.O=C1CC([S-])=C1Br: reaction energy -348 ± 9 kJ/mol

* * *

Reactions of CC(C)(Cl)CCl.N=NC(=O)C=O
- CC(Cl)(CCl)C[NH2+]/N=C(\[O-])C=O: reaction energy -82 ± 4 kJ/mol  (addition)
- CC(Cl)(CCl)CN/N=C(\O)C=O: reaction energy -101 ± 4 kJ/mol  (addition)

* * *

Reactions of CC(CCC#N)P(=O)(O)O
- CC(CC=C=N)P(=O)(O)O: reaction energy 111 ± 3 kJ/mol
- CC1CC(C#N)P1(O)(O)O: reaction energy 172 ± 3 kJ/mol
- CC1CCC(=O)N=P1(O)O: reaction energy 69 ± 3 kJ/mol
- CC1C(CC#N)P1(O)(O)O: reaction energy 244 ± 3 kJ/mol
- CC1CC=C=NP1(O)(O)O: reaction energy 291 ± 3 kJ/mol
- C=CC#N.CC=P(O)(O)O: reaction energy 293 ± 3 kJ/mol
- CC1(P(=O)(O)O)CCC1=N: reaction energy 68 ± 3 kJ/mol

* * *

Reactions of C#CC1=NCC(C)(F)CC1
- C#CC1=NC=C(C)CC1.F: reaction energy 55 ± 3 kJ/mol  (loss of hydrogen fluoride)
- C#CC(=C)N=C.C=C(C)F: reaction energy 197 ± 3 kJ/mol  (retro-[4+2] cycloaddition)
- C=C=C1CCC(C)(F)C=N1: reaction energy 4 ± 3 kJ/mol  ([1,5] hydrogen shift)
- C=C1C2=NC[C@@](C)(F)C[C@H]12: reaction energy 117 ± 3 kJ/mol

* * *

Reactions of COP(=O)(OC)OC.P
- COP(O)(P)(OC)OC: reaction energy 128 ± 3 kJ/mol  (addition)
- CO[PH](OC)(OC)OP: reaction energy 118 ± 3 kJ/mol  (addition)
- CO.COP(=O)(P)OC: reaction energy 79 ± 3 kJ/mol
- COP.CO[PH](=O)OC: reaction energy 90 ± 3 kJ/mol
- C.COP(=O)(OC)OP: reaction energy -83 ± 3 kJ/mol

* * *

Reactions of C/C(N)=C(\C)C1(Br)CP1O
- CC(=N)/C(C)=C(\Br)CPO: reaction energy 12 ± 3 kJ/mol